Calculated relative energies of isomers, eV (gas phase, no zero-point energy; best shapes found; machine-learned potential, ±0.019 eV)

| isomer | energy |
|---|---|
| CC(=N)C(N)S | 0.00 |
| C[C@@]1(N)S[C@@H]1N | 0.01 |
| C=C(N)C(N)S | 0.20 |
| C[C@@]1(N)N[C@@H]1S | 0.67 |
| C=C(N)C([NH3+])[S-] | 0.87 |

| isomer | energy |
|---|---|
| CCC(SCO)C(N)=O | 0.00 |
| CC/C(SCO)=C(\N)O | 1.05 |
| CC/C(SCO)=C(\[NH3+])[O-] | 1.91 |
| CC/C(SCO)=C(\[NH-])[OH2+] | 3.14 |